Computed reactions and their energies (gas phase, electronic energies; reactants and products apart; closed-shell steps only)

NC(=O)/C=C/C=O.[CH2-][S+](C)C
  C[S+](C)CC(C=O)/C=C(/N)[O-]   reaction energy -0.77 ± 0.03 eV  (addition)
  C[S+](C)CC(/C=C/[O-])C(N)=O   reaction energy -0.88 ± 0.03 eV  (addition)

COC(CC=O)CCO
  CO.O=CC/C=C/CO   reaction energy 0.76 ± 0.02 eV  (loss of methanol)
  C=CC(CC=O)OC.O   reaction energy 0.52 ± 0.02 eV  (loss of water)
  COC(/C=C\O)CCO   reaction energy 0.20 ± 0.02 eV  ([1,3] hydrogen shift)
  COC1C[C@@H](O)[C@H](O)C1   reaction energy -0.38 ± 0.02 eV

COC1=C(C)CCCCC1
  CC1=C=CCCCC1.CO   reaction energy 1.78 ± 0.02 eV  (loss of methanol)
  COCC1=C(C)CCCC1   reaction energy -0.08 ± 0.02 eV

OB(O)[SiH2]OCCCl
  OB1O[SiH2]1.OCCCl   reaction energy 2.01 ± 0.02 eV
  OB1O[SiH]1OCCCl.[H][H]   reaction energy 1.05 ± 0.02 eV  (loss of hydrogen)
  C=CO[SiH2]B(O)O.Cl   reaction energy 0.72 ± 0.02 eV  (loss of hydrogen chloride)
  O=BO.[SiH3]OCCCl   reaction energy 0.82 ± 0.02 eV
  C=CCl.O[SiH2]B(O)O   reaction energy 0.64 ± 0.02 eV
  CCO[SiH](Cl)B(O)O   reaction energy -1.84 ± 0.02 eV

C=C1CN(N)C(C)=CN1
  CC1=CN=C(C)CN1N   reaction energy -0.30 ± 0.03 eV  ([1,3] hydrogen shift)
  C=C1C[N+](=N)[C-](C)CN1   reaction energy 0.67 ± 0.03 eV  ([1,4] hydrogen shift)

CO[SiH2]c1ccncc1
  C1=NCC=C2[SiH2]OCC12   reaction energy 0.76 ± 0.03 eV
  C.O=[SiH]c1ccncc1   reaction energy 0.69 ± 0.03 eV  (loss of methane)
  CO[SiH]=C1C=CNC=C1   reaction energy 1.78 ± 0.03 eV  ([1,5] hydrogen shift)
  CC1C=[N+]=CC=C1[SiH2][O-]   reaction energy 2.94 ± 0.03 eV  ([1,4] shift of a group)

C=C(S)C(C)=N.N=CC(O)ON
  CC(=N)C(=S)CNCC(O)ON   reaction energy -0.55 ± 0.04 eV  (addition)
  CC(=N)[C@@](C)(S)/N=C\[C@@H](O)ON   reaction energy -0.39 ± 0.04 eV  (addition)

COc1ccc(/C=[N+](/C)[O-])cc1
  COC1=CC2ON(C)C=C2C=C1   reaction energy 1.22 ± 0.04 eV  (ring closure (ring of 5))
  [CH2-]/[N+](O)=C/c1ccc(OC)cc1   reaction energy 1.65 ± 0.04 eV  ([1,3] hydrogen shift)
  CO/N=C\c1ccc(OC)cc1   reaction energy 0.07 ± 0.04 eV  ([1,2] shift of a group)
  COc1ccc([C][NH+](C)[O-])cc1   reaction energy 3.76 ± 0.04 eV  ([1,2] hydrogen shift)